Computed reactions, easiest found (gas phase, electronic energies; products apart; machine-learned potential, ±0.3 kcal/mol)

Start: O=C/C(O)=C/CO
→ C=CC(=O)C=O.O: ΔE = 10.7 kcal/mol, Ea = 38.5 kcal/mol
→ C=O.O=C=CCO: ΔE = 29.6 kcal/mol, Ea = 113.4 kcal/mol